Calculated reactions, lowest barriers found (gas phase, no zero-point energy; reactants and products apart; machine-learned potential)

Reactant: N=C=C(Br)N=O.S=C(S)C1=CC1
Product: N#C/C(Br)=N\OC1CC1=C(S)S
Barrier: 2.4 ± 1.0 kcal/mol
Reaction energy: -52.5 ± 0.8 kcal/mol

Reactant: O=NCC1CC(=O)O1
Product: C=CCN=O.O=C=O
Barrier: 42.7 ± 0.6 kcal/mol
Reaction energy: -12.0 ± 0.6 kcal/mol

Reactant: O=NCC1CC(=O)O1
Product: C=C=O.O=CCN=O
Barrier: 56.4 ± 0.6 kcal/mol
Reaction energy: 32.1 ± 0.6 kcal/mol

Reactant: O=NCC1CC(=O)O1
Product: O=C1CC(/C=N/O)O1
Barrier: 60.4 ± 0.6 kcal/mol
Reaction energy: -15.7 ± 0.6 kcal/mol

Reactant: O=NCC1CC(=O)O1
Product: CC(=O)CN=O.[C-]#[O+]
Barrier: 82.7 ± 0.6 kcal/mol
Reaction energy: 3.3 ± 0.6 kcal/mol

Reactant: O=NCC1CC(=O)O1
Product: O=NCC1C=C(O)O1
Barrier: 92.4 ± 0.6 kcal/mol
Reaction energy: 32.0 ± 0.6 kcal/mol

Reactant: C=C(O)C(C)=C=NC
Product: CC/C(O)=C(/C)C#N
Barrier: 48.1 ± 2.1 kcal/mol
Reaction energy: -33.6 ± 0.6 kcal/mol

Reactant: C=C(O)C(C)=C=NC
Product: CN=C=C(C)C(C)=O
Barrier: 52.5 ± 0.6 kcal/mol
Reaction energy: -15.1 ± 0.6 kcal/mol

Reactant: C=C(O)C(C)=C=NC
Product: C/N=C/C1(C)CC1=O
Barrier: 53.0 ± 0.6 kcal/mol
Reaction energy: 8.0 ± 0.6 kcal/mol

Reactant: C=C(O)C(C)=C=NC
Product: C=NC1=C(C)C1(C)O
Barrier: 55.3 ± 0.6 kcal/mol
Reaction energy: 25.5 ± 0.6 kcal/mol

Reactant: C=C(O)C(C)=C=NC
Product: C=C([O-])C(C)C#[N+]C
Barrier: 58.5 ± 0.6 kcal/mol
Reaction energy: 32.2 ± 0.6 kcal/mol

Reactant: C=C(O)C(C)=C=NC
Product: C=C1O/C(=N\C)C1C
Barrier: 58.7 ± 0.6 kcal/mol
Reaction energy: -5.9 ± 0.6 kcal/mol